Loss of hydrogen cyanide, calculated barrier and reaction energy (electronic energies, gas phase; products apart; closed-shell steps only)

(barrier, reaction energy; kcal/mol)
- C=NCC(=C)COC → C#N.C=C(C)COC: 44.7 ± 0.6, -0.7 ± 0.6
- C=C(CN)N(C)C=N → C#N.C/N=C(/C)CN: 46.8 ± 0.6, 14.5 ± 0.6
- C[C@@H]1N[C@@]1(O)C#N → C#N.CC1NC1=O: 64.9 ± 0.5, 18.4 ± 0.5
- N#CC(F)(Cl)C1=NC1 → C#N.F/C(Cl)=C1C=N\1: 82.7 ± 0.6, 30.9 ± 0.6
- C=CB(C)CC=N → C#N.C=CB(C)C: 93.8 ± 0.6, 8.3 ± 0.5
- N=C[C@@H]1C[C@@](N)(F)C(=O)N1 → C#N.NC1(F)CCNC1=O: 102.7 ± 0.7, 9.4 ± 0.7
- C/C(C=N)=C/[SiH](C)C → C#N.C/C=C/[SiH](C)C: 104.7 ± 2.1, 12.8 ± 0.6